Computed reactions and barriers (gas phase, no zero-point energy; reactants and products apart; closed-shell steps only)

reactant: Br[C@@H]1O[C@H:3]([Br:4])[C@H:2]1[Cl:1]
product: Br[C@@H]1O[C@@H:3]([Cl:1])[C@@H:2]1[Br:4]
bonds: broken Cl1–C2, C3–Br4; formed Cl1–C3, C2–Br4
barrier: 52.8 ± 0.5 kcal/mol
reaction energy: +0.6 ± 0.5 kcal/mol

reactant: Cl[C@@H:1]1[C@@H](Br)O[C@H:2]1[Br:3]
product: Cl[C:1]1=[CH:2]OC1Br.[BrH:3]
bonds: broken C1–H4, C2–Br3; formed Br3–H4
barrier: 54.8 ± 0.5 kcal/mol
reaction energy: +30.0 ± 0.5 kcal/mol

reactant: Cl[C@@H:1]1[C@@H:2](Br)[O:3][C@H:4]1Br
product: Br[CH:4]=[O:3].Cl/[CH:1]=[CH:2]/Br
bonds: broken C1–C4, C2–O3
barrier: 60.7 ± 0.5 kcal/mol
reaction energy: +5.6 ± 0.5 kcal/mol

reactant: Cl[C@@H]1[C@@H:1](Br)[O:2][C@H:3]1[Br:4]
product: ClC([CH:1](Br)[Br:4])[CH:3]=[O:2]
bonds: broken C1–O2, C3–Br4; formed C1–Br4
barrier: 62.5 ± 2.1 kcal/mol
reaction energy: -10.9 ± 0.5 kcal/mol

reactant: C=[C:1]=C(C)/C(C)=N\[O:2][CH3:3]
product: C=[C:1](/C(C)=C(/C)N=[O:2])[CH3:3]
bonds: broken O2–C3; formed C1–C3
barrier: 59.2 ± 0.6 kcal/mol
reaction energy: -9.4 ± 2.1 kcal/mol

reactant: CO/N=[C:3](\[C:2](C)=C=[CH2:1])[CH3:4]
product: CON=[C:3]=[CH2:4].C[C:2]#C[CH3:1]
bonds: broken C2–C3, C4–H5; formed C1–H5
barrier: 78.1 ± 0.6 kcal/mol
reaction energy: +40.1 ± 0.6 kcal/mol

reactant: C/C(=[CH:1]/C)[O:2][CH:3](CO)[NH2:4]
product: CC([CH2:1]C)=[O:2].OC[CH:3]=[NH:4]
bonds: broken O2–C3, N4–H5; formed C1–H5
barrier: 37.4 ± 0.6 kcal/mol
reaction energy: +2.9 ± 0.6 kcal/mol

reactant: C/C=C(/C)[O:1][CH:2](CO)[NH2:3]
product: C/C=C(/C)[OH:1].OC[CH:2]=[NH:3]
bonds: broken O1–C2, N3–H4; formed O1–H4
barrier: 47.2 ± 0.6 kcal/mol
reaction energy: +13.5 ± 0.6 kcal/mol

reactant: C/C=C(/C)OC([NH2:1])[CH2:2]O
product: C/C=C(/C)OC([NH3+:1])[CH-:2]O
bonds: broken C2–H3; formed N1–H3
barrier: 78.2 ± 0.6 kcal/mol
reaction energy: +74.7 ± 0.6 kcal/mol

reactant: C/C=C(/C)O[CH:1](N)[CH2:2][OH:3]
product: C/C=C(/C)O[C:1](N)=[CH2:2].[OH2:3]
bonds: broken C1–H4, C2–O3; formed O3–H4
barrier: 85.8 ± 0.6 kcal/mol
reaction energy: +10.1 ± 0.6 kcal/mol

reactant: CC1=C([PH:3]C)C1.O=[C:1]=[C:2]1N=C[C]N1
product: CC1=C([P:3](C)[C:2]2([CH:1]=O)N=C[C]N2)C1
bonds: broken P3–H4; formed C1–H4, C2–P3
barrier: 17.5 ± 2.2 kcal/mol
reaction energy: -30.6 ± 0.9 kcal/mol

reactant: CC1=C([PH:2]C)C1.O=C=C1N=C[C:1]N1
product: CC1=C([P:2](C)[CH:1]2C=NC(=C=O)N2)C1
bonds: broken P2–H3; formed C1–P2, C1–H3
barrier: 24.6 ± 0.9 kcal/mol
reaction energy: -45.1 ± 0.9 kcal/mol

reactant: CC1=C([PH:4]C)C1.O=C=C1N=[CH:3][C:2][NH:1]1
product: CC1=C([PH:4]C)C1.O=C=C(N=[CH2:3])[N+:1]#[C-:2]
bonds: broken N1–H5, C2–C3, P4–H6; formed C3–H6, H5–P4
barrier: 75.2 ± 2.2 kcal/mol
reaction energy: -2.5 ± 0.9 kcal/mol